Easiest reactions found, calculated (gas phase, electronic energies; reactants and products apart; closed-shell steps only; from a machine-learned potential)

{
 "reactant": "CN1COC(C)(O)C1",
 "reactions_kj_mol": [
  {
   "product": "CC(=O)CN(C)CO",
   "reaction_energy": 22,
   "barrier": 180,
   "error": 2
  },
  {
   "product": "CC1=CN(C)CO1.O",
   "reaction_energy": 81,
   "barrier": 273,
   "error": 2,
   "type": "loss of water"
  },
  {
   "product": "C=C1CN(C)CO1.O",
   "reaction_energy": 83,
   "barrier": 280,
   "error": 2,
   "type": "loss of water"
  },
  {
   "product": "CC(=O)OCN(C)C",
   "reaction_energy": -34,
   "barrier": 334,
   "error": 2
  },
  {
   "product": "C.CN1COC(=O)C1",
   "reaction_energy": 3,
   "barrier": 357,
   "error": 2,
   "type": "loss of methane"
  }
 ]
}

* * *

{
 "reactant": "N=NC1(F)CC=CN1O",
 "reactions_kj_mol": [
  {
   "product": "[NH2+]=NC1(F)CC=CN1[O-]",
   "reaction_energy": 57,
   "barrier": 83,
   "error": 9,
   "type": "[1,5] hydrogen shift"
  },
  {
   "product": "FC1=NC=CC1.N#N.O",
   "reaction_energy": -342,
   "barrier": 128,
   "error": 3
  },
  {
   "product": "O/N=C/C1CC(F)=NN1",
   "reaction_energy": -69,
   "barrier": 138,
   "error": 3,
   "type": "[3,3] sigmatropic shift"
  },
  {
   "product": "FC1=NC=CC1.N=NO",
   "reaction_energy": -32,
   "barrier": 182,
   "error": 9
  },
  {
   "product": "N=NC1(F)C=CC=N1.O",
   "reaction_energy": -89,
   "barrier": 197,
   "error": 9,
   "type": "loss of water"
  },
  {
   "product": "ON1[C@@H]2C=C[C@@]1(F)NN2",
   "reaction_energy": 10,
   "barrier": 213,
   "error": 3
  }
 ]
}

* * *

{
 "reactant": "C/C(N)=N\\CS.Cl[C@@H]1CO[C@@H]1Br",
 "reactions_kj_mol": [
  {
   "product": "C/C(N)=[N+](\\CS)[C@H](Br)[C@H](Cl)C[O-]",
   "reaction_energy": 73,
   "barrier": 235,
   "error": 4
  }
 ]
}

* * *

{
 "reactant": "OC[C@@H](O)O[C@@H](O)Cl",
 "reactions_kj_mol": [
  {
   "product": "Cl.O=COC(O)CO",
   "reaction_energy": -7,
   "barrier": 82,
   "error": 2,
   "type": "loss of hydrogen chloride"
  },
  {
   "product": "O.O=CCO.O=CCl",
   "reaction_energy": 88,
   "barrier": 178,
   "error": 2
  },
  {
   "product": "O=CCO.OC(O)Cl",
   "reaction_energy": 61,
   "barrier": 211,
   "error": 2
  },
  {
   "product": "O=CCl.OCC(O)O",
   "reaction_energy": 37,
   "barrier": 211,
   "error": 2
  }
 ]
}

* * *

{
 "reactant": "O=C=CC1CSN1",
 "reactions_kj_mol": [
  {
   "product": "O=C1SC[C@@H]2N[C@H]12",
   "reaction_energy": -133,
   "barrier": 184,
   "error": 9
  },
  {
   "product": "NSCC=C=C=O",
   "reaction_energy": 25,
   "barrier": 214,
   "error": 2
  },
  {
   "product": "O=C=CCC1NS1",
   "reaction_energy": -9,
   "barrier": 249,
   "error": 2
  }
 ]
}

* * *

{
 "reactant": "C=c1ncn(C)oc(=C)s1.CC(=O)C12O[S+]1[C-]2O",
 "reactions_kj_mol": [
  {
   "product": "C=C1ON(C)[CH-][NH+]=C(CO[C-]2[S+]3OC23C(C)=O)S1",
   "reaction_energy": 79,
   "barrier": 132,
   "error": 5,
   "type": "addition"
  },
  {
   "product": "C=C1ON(C)C=N[C@@H](COC(=C)[C@@]23O[S+]2[C-]3O)S1",
   "reaction_energy": 11,
   "barrier": 193,
   "error": 6,
   "type": "addition"
  }
 ]
}

* * *

{
 "reactant": "C/C(=N\\N)C(N)NO",
 "reactions_kj_mol": [
  {
   "product": "C[C@@]1(NN)ON[C@H]1N",
   "reaction_energy": 54,
   "barrier": 230,
   "error": 2
  },
  {
   "product": "C/C(=N\\N)C(=N)N.O",
   "reaction_energy": -170,
   "barrier": 269,
   "error": 2,
   "type": "loss of water"
  }
 ]
}

* * *

{
 "reactant": "CBC(N)/C=C\\Cl",
 "reactions_kj_mol": [
  {
   "product": "CB1[C@@H](CCl)[C@H]1N",
   "reaction_energy": 45,
   "barrier": 126,
   "error": 2
  },
  {
   "product": "CB[C@@H]1N[C@@H]1CCl",
   "reaction_energy": 27,
   "barrier": 284,
   "error": 2
  },
  {
   "product": "CB[C@@H]1N[C@H]1CCl",
   "reaction_energy": 17,
   "barrier": 304,
   "error": 2
  }
 ]
}